Computed reactions and their energies (electronic energies, gas phase; relative to separate molecules; closed-shell steps only; ±1.8 kJ/mol)

NC[CH:1]=[CH2:2].O[NH2:3] → NC[CH:1]([CH3:2])[NH:3]O (addition): broken N3–H4; formed C1–N3, C2–H4; energy change -104 kJ/mol

NC[CH:2]=[CH2:1].[NH2:3][OH:4] → NC[CH:2]([CH2:1][NH2:3])[OH:4] (two become one): broken N3–O4; formed C1–N3, C2–O4; energy change -238 kJ/mol

NC[CH:1]=[CH2:2].N[OH:3] → NC[CH:1]([CH3:2])[O:3]N (addition): broken O3–H4; formed C1–O3, C2–H4; energy change -84 kJ/mol

NC[CH:1]=[CH2:2].O[NH2:3] → NC[CH2:1][CH2:2][NH:3]O (addition): broken N3–H4; formed C1–H4, C2–N3; energy change -98 kJ/mol

NC[CH:1]=[CH2:2].N[OH:3] → NC[CH2:1][CH2:2][O:3]N (addition): broken O3–H4; formed C1–H4, C2–O3; energy change -69 kJ/mol